Computed reactions and their energies (gas phase, electronic energies; relative to separate molecules; closed-shell steps only; from a machine-learned potential, ±0.8 kcal/mol)

FC(Cl)[C:2]#[C:1]F.N1C2N1C(=[O:3])[CH2:4]2>>F[C@H](Cl)/[CH:2]=[C:1](\F)[O:3]C1=[CH:4][C@@H]2NN12
broken C4–H5; formed C1–O3, C2–H5
ΔE = -23.7 kcal/mol